Computed activation energies (electronic energies, gas phase; closed-shell steps only)

reactant: CC([CH3:1])=[CH:2]C(O)[N:3]=[S:4]
product: CC(=[CH2:1])[C@H:2]1[C@@H](O)[N:3]1[SH:4]
bonds: broken C1-H5; formed C2-N3, S4-H5
barrier: 97 ± 9 kJ/mol

reactant: CC(C)=C[CH:1](O)[N:2]=S
product: CC(C)=C/[C:1](O)=[NH+:2]\[S-]
bonds: broken C1-H3; formed N2-H3
barrier: 172 ± 9 kJ/mol

reactant: CC(C)=C[CH:1](O)N=[S:2]
product: CC(C)=C/[C:1](O)=N\[SH:2]
bonds: broken C1-H3; formed S2-H3
barrier: 206 ± 9 kJ/mol

* * *

reactant: C=C(F)C[C:1](C)([NH2:2])[OH:3]
product: C=C(F)C[C:1](C)=[O:3].[NH3:2]
bonds: broken C1-N2, O3-H4; formed N2-H4
barrier: 173 ± 2 kJ/mol

reactant: C[C:3](N)([CH2:2]C(F)=[CH2:1])[OH:4]
product: C[C:3](N)=[O:4].FC([CH3:1])=[CH2:2]
bonds: broken C2-C3, O4-H5; formed C1-H5
barrier: 182 ± 2 kJ/mol

reactant: C=C(F)C[C:1](C)([NH2:2])[OH:3]
product: C=C(F)C[C:1](C)=[NH:2].[OH2:3]
bonds: broken C1-O3, N2-H4; formed O3-H4
barrier: 236 ± 2 kJ/mol

reactant: C=C(F)C[C:1](N)([CH3:2])[OH:3]
product: C=C(F)C[C:1](N)=[CH2:2].[OH2:3]
bonds: broken C1-O3, C2-H4; formed O3-H4
barrier: 247 ± 2 kJ/mol

reactant: C=[C:1]([F:2])[CH2:3]C(C)(N)O
product: C=[C:1]=[CH:3]C(C)(N)O.[FH:2]
bonds: broken C1-F2, C3-H4; formed F2-H4
barrier: 312 ± 2 kJ/mol

reactant: CC(N)(O)C[C:2](=[CH2:1])[F:3]
product: CC(N)(O)C[C:2]#[CH:1].[FH:3]
bonds: broken C1-H4, C2-F3; formed F3-H4
barrier: 320 ± 2 kJ/mol

* * *

reactant: C[C@@H]1OC=N[O:1][C@@H:2]1[PH2:3]
product: CC(O/C=N\[OH:1])[CH:2]=[PH:3]
bonds: broken O1-C2, P3-H4; formed O1-H4
barrier: 214 ± 2 kJ/mol

reactant: C[C@@H]1OC=[N:1][O:2][C@@H:3]1[PH2:4]
product: CC(O/C=[NH+:1]\[O-:2])[CH:3]=[PH:4]
bonds: broken O2-C3, P4-H5; formed N1-H5
barrier: 226 ± 2 kJ/mol

reactant: P[C@H]1O[N:4]=C[O:3][C@H:2]1[CH3:1]
product: PC(O[NH:4]C=[O:3])[CH:2]=[CH2:1]
bonds: broken C1-H5, C2-O3; formed N4-H5
barrier: 247 ± 2 kJ/mol

reactant: C[C@@H]1O[CH:1]=N[O:2][C@@H:3]1[PH2:4]
product: CC(O[CH2:1]N=[O:2])[CH:3]=[PH:4]
bonds: broken O2-C3, P4-H5; formed C1-H5
barrier: 253 ± 3 kJ/mol

reactant: C[C@@H:1]1[O:2]C=N[O:3][C@@H:4]1P
product: C(N=[O:3])=[O:2].C/[CH:1]=[CH:4]\P
bonds: broken C1-O2, O3-C4
barrier: 261 ± 2 kJ/mol

reactant: P[C@H]1ON=C[O:3][C@H:2]1[CH3:1]
product: PC(O/N=C\[OH:3])[CH:2]=[CH2:1]
bonds: broken C1-H4, C2-O3; formed O3-H4
barrier: 271 ± 3 kJ/mol